Loss of hydrogen fluoride: 7 computed examples (electronic energies, gas phase; relative to separate molecules; closed-shell steps only; ±0.6 kcal/mol)

barrier in kcal/mol
CC(C)C/C=C\F → CC1CC=CC1.F: 90.2
CC1(F)CCOCC1 → CC1=CCOCC1.F: 62.9
C/C=N/C(C)=C(/F)S → C/C=N/C(C)=C=S.F: 53.0
C[C@@H]1C=C[C@@]1(N)F → CC1C=CC1=N.F: 40.6
FB(F)F.FCC1CO1 → C=C1CO1.F.FB(F)F: 44.3
CC(C)(F)CC=C=C=O → C=C(C)CC=C=C=O.F: 57.5
CC#CC1(F)[C@@H](C)[C@@H]1C → CC#CC1=C(C)C1C.F: 74.4